Calculated reaction path (gas phase, electronic energies; from a machine-learned potential, ±0.6 kcal/mol)

CC(C)(C)C(S)C(N)N → CC(C)(C)C([S-])C(N)=[NH2+].[H][H] (loss of hydrogen)

Start (Å)
C 0.894 -0.899 -1.479
C 0.726 0.294 -0.534
C 1.242 1.552 -1.239
C 1.606 0.052 0.694
C -0.747 0.558 -0.119
S -1.797 0.511 -1.628
C -1.416 -0.306 0.969
N -0.929 0.032 2.294
N -1.269 -1.729 0.675
H 0.340 -0.766 -2.409
H 1.950 -0.992 -1.740
H 0.576 -1.825 -1.007
H 2.279 1.405 -1.544
H 0.654 1.783 -2.126
H 1.206 2.412 -0.568
H 1.383 -0.913 1.149
H 1.487 0.841 1.436
H 2.651 0.034 0.380
H -0.793 1.579 0.261
H -2.835 1.158 -1.087
H -2.466 0.006 0.967
H -0.074 -0.465 2.498
H -1.611 -0.241 2.989
H -1.832 -2.263 1.326
H -1.636 -1.921 -0.251

Saddle point (Å), 51 kcal/mol above the start
C 1.104 -0.860 -1.337
C 0.789 0.377 -0.498
C 1.146 1.626 -1.310
C 1.668 0.365 0.754
C -0.721 0.503 -0.122
S -1.841 0.519 -1.546
C -1.230 -0.564 0.849
N -0.882 -0.489 2.165
N -1.384 -1.800 0.323
H 0.492 -0.882 -2.238
H 2.155 -0.829 -1.631
H 0.936 -1.779 -0.779
H 2.214 1.621 -1.535
H 0.588 1.657 -2.241
H 0.923 2.534 -0.747
H 1.538 -0.542 1.340
H 1.455 1.224 1.396
H 2.715 0.430 0.454
H -0.822 1.455 0.413
H -2.840 0.295 -0.133
H -2.766 0.070 0.742
H -1.220 -1.211 2.779
H -0.900 0.433 2.563
H -1.829 -2.502 0.890
H -1.701 -1.747 -0.643

Product (Å), 27 kcal/mol from the start
C 1.299 -0.890 -1.223
C 0.866 0.378 -0.495
C 1.145 1.595 -1.375
C 1.694 0.534 0.786
C -0.677 0.356 -0.201
S -1.726 0.349 -1.680
C -1.053 -0.825 0.673
N -0.741 -0.841 1.966
N -1.694 -1.799 0.102
H 0.701 -1.025 -2.124
H 2.351 -0.818 -1.502
H 1.184 -1.775 -0.593
H 2.215 1.657 -1.581
H 0.598 1.523 -2.310
H 0.838 2.515 -0.872
H 1.694 -0.367 1.398
H 1.343 1.380 1.385
H 2.733 0.737 0.522
H -0.888 1.245 0.408
H -3.422 0.850 0.629
H -3.612 0.890 1.350
H -1.015 -1.590 2.574
H -0.246 -0.063 2.358
H -2.012 -2.619 0.589
H -1.987 -1.499 -0.871

Changing bonds at start, saddle and product (Å; atoms numbered as listed): S6–H20 1.34, 1.74, 2.91; C7–H21 1.10, 1.66, 3.15; H20–H21 2.38, 0.91, 0.75


COCC(C)(O)CC=N → C=C(O)COC.C=CN

Start (Å)
C -0.119 2.610 1.428
O 0.471 1.482 0.821
C -0.348 0.940 -0.194
C 0.431 -0.164 -0.889
C -0.404 -0.769 -1.996
O 1.574 0.411 -1.512
C 0.899 -1.239 0.110
C -0.197 -1.766 0.981
N -0.752 -2.888 0.744
H -0.278 3.410 0.699
H 0.562 2.956 2.200
H -1.080 2.353 1.883
H -0.597 1.711 -0.932
H -1.282 0.554 0.233
H -0.751 0.010 -2.672
H -1.258 -1.309 -1.591
H 0.208 -1.471 -2.562
H 2.015 0.940 -0.841
H 1.664 -0.791 0.745
H 1.339 -2.059 -0.453
H -0.494 -1.131 1.820
H -1.476 -3.078 1.435

Saddle point (Å), 58 kcal/mol above the start
C 0.339 2.871 1.103
O 0.737 1.632 0.557
C -0.260 1.083 -0.275
C 0.294 -0.121 -0.987
C -0.581 -0.922 -1.745
O 1.559 0.064 -1.484
C 0.859 -1.321 0.700
C -0.362 -1.878 1.031
N -0.936 -2.695 0.141
H 0.132 3.600 0.315
H 1.158 3.230 1.720
H -0.555 2.756 1.722
H -0.553 1.825 -1.029
H -1.148 0.799 0.299
H -1.602 -0.566 -1.826
H -0.815 -2.057 -0.915
H -0.162 -1.338 -2.652
H 2.031 0.611 -0.845
H 1.338 -0.636 1.381
H 1.499 -1.870 0.027
H -0.931 -1.486 1.872
H -1.914 -2.867 0.347

Product (Å), 22 kcal/mol from the start
C 1.111 2.320 0.601
O 1.210 1.273 -0.343
C -0.041 0.978 -0.931
C 0.196 -0.034 -2.014
C -0.702 -0.950 -2.378
O 1.382 0.096 -2.659
C 0.135 -0.690 2.276
C -0.910 -1.478 2.004
N -1.061 -2.271 0.876
H 0.719 3.227 0.133
H 2.112 2.510 0.977
H 0.459 2.030 1.427
H -0.461 1.895 -1.363
H -0.740 0.587 -0.186
H -1.649 -0.999 -1.865
H -0.476 -2.035 0.089
H -0.516 -1.612 -3.209
H 1.937 0.657 -2.103
H 0.186 -0.177 3.222
H 0.955 -0.572 1.580
H -1.712 -1.585 2.724
H -2.009 -2.457 0.602

Changing bonds at start, saddle and product (Å; atoms numbered as listed): C4–C7 1.54, 2.15, 4.34; C5–H16 1.09, 1.42, 2.70; N9–H16 2.86, 1.24, 1.01